Computed reactions and their energies (gas phase, electronic energies; products apart; closed-shell steps only; from a machine-learned potential, ±0.6 kcal/mol)

# O=C(O)C1CCCC1=O
→ O=C=O.OC1=CCCC1: ΔE = 7.0 kcal/mol
→ O=C=CCCC=C(O)O: ΔE = 46.6 kcal/mol
→ O=C1CCCC1=C(O)O: ΔE = 6.8 kcal/mol
→ O=C(O)C1=C(O)CCC1: ΔE = -1.3 kcal/mol
→ O=C1CCCC1.O=C=O: ΔE = -4.5 kcal/mol
→ O=C=CCCCC(=O)O: ΔE = 21.8 kcal/mol

# OCC1CSSCO1
→ C=C(CO)OC[SH]=S: ΔE = 41.6 kcal/mol
→ O/C=C/CSSCO: ΔE = 8.2 kcal/mol
→ C=C1CSSCO1.O: ΔE = 12.9 kcal/mol
→ OCC(C=S)OCS: ΔE = 26.4 kcal/mol
→ CSSCC(=O)CO: ΔE = -4.0 kcal/mol
→ OC/C=C\SSCO: ΔE = 10.9 kcal/mol
→ C1CSSCO1.C=O: ΔE = 22.9 kcal/mol